Calculated reaction energies (electronic energies, gas phase; relative to separate molecules; products apart, ions in contact; closed-shell steps only; machine-learned potential)

Reactions of CC[C@H](N)[C@@](C)(F)CS

| product | reaction energy (eV) |
|---|---|
| CC/C(N)=C(/C)CS.F | 0.50 ± 0.03 |
| C/C=C/C(C)(F)CS.N | 0.66 ± 0.03 |
| CCC(NS)C(C)(C)F | 0.47 ± 0.03 |
| CC[C@H](N)C[C@@](C)(F)S | 0.09 ± 0.03 |
| CC.CC(F)(C=N)CS | 0.87 ± 0.03 |

Reactions of CC(C)(N=O)C(N)S

| product | reaction energy (eV) |
|---|---|
| CC(C)=NO.NC=S | -0.48 ± 0.03 |
| CC(C)=NO.N=CS | 0.00 ± 0.02 |
| CC(C)(N=O)C([NH3+])[S-] | 0.82 ± 0.02 |

Reactions of NOC(=O)C1CN1

| product | reaction energy (eV) |
|---|---|
| C=[NH+]/C=C(\[O-])ON | 0.39 ± 0.02 |
| NO[C@]1(O)[C@H]2CN21 | 1.66 ± 0.02 |
| N=C/C=C(\O)ON | 0.20 ± 0.02 |
| NO.O=C1C2CN12 | 2.27 ± 0.02 |
| NO/C(O)=C1/CN1 | 1.79 ± 0.02 |

Reactions of CC=C=CNOO

| product | reaction energy (eV) |
|---|---|
| C/C=C(/C=N)OO | -2.01 ± 0.02 |

Reactions of O=CC=[N+]([O-])[O-]

| product | reaction energy (eV) |
|---|---|
| [O-]C=C=[N+]([O-])O | 1.86 ± 0.02 |
| [O-][N+]([O-])=C=CO | 1.97 ± 0.02 |
| C=C=O.O=N[O-] | 0.58 ± 0.02 |

Reactions of BC(CC)NS.OCCC#CF

| product | reaction energy (eV) |
|---|---|
| BF.CCC(C#CCCO)NS | -2.90 ± 0.04 |

Reactions of C=C=C1C[C@H](O)[C@](C)(N)O1

| product | reaction energy (eV) |
|---|---|
| C=CC(=O)CC(O)C(C)=N | -0.75 ± 0.03 |
| C=C=C(O)CC(O)C(C)=N | 0.41 ± 0.03 |
| C=C=C1C=CC(C)(N)O1.O | 0.46 ± 0.03 |
| C=C=C(C)OC(C)(N)C=O | 0.60 ± 0.03 |

Reactions of COc1c[nH]oc1=S

| product | reaction energy (eV) |
|---|---|
| COC1(C=N)SC1=O | -0.80 ± 0.02 |
| C/[O+]=C(\C=N)C(=O)[S-] | 0.78 ± 0.09 |
| COc1cnoc1S | -0.28 ± 0.02 |